Calculated reactions (electronic energies, gas phase; relative to separate molecules)

reactant: CCN(O)N(C)N(C)N
product: CCN(O)[N-]C.CN=[NH2+]
barrier: 157 ± 9 kJ/mol

reactant: CCN(O)N(C)N(C)N
product: CCN=O.CNN(C)N
barrier: 199 ± 3 kJ/mol

reactant: CC(=S)C(=O)S.Nn1oooc(=O)o1
product: CC(SNn1oooc(=O)o1)C(=O)S
barrier: 198 ± 4 kJ/mol